Easiest reactions found, calculated (gas phase, electronic energies; reactants and products apart; closed-shell steps only; from a machine-learned potential)

Start: C#CCC(C)(N)C(C)(C)Br

| product | barrier (kJ/mol) | reaction energy (kJ/mol) | kind |
|---|---|---|---|
| C=C=C.CC(=N)C(C)(C)Br | 211 ± 3 | 72 ± 3 |  |
| C#C/C=C(\C)C(C)(C)Br.N | 256 ± 3 | 53 ± 3 | loss of ammonia |
| C#CCC(=C)C(C)(C)Br.N | 317 ± 3 | 75 ± 3 | loss of ammonia |
| C=C1C[C@](C)(N)[C@@](C)(Br)C1 | 336 ± 9 | -122 ± 3 |  |
| C#CCC(C)=N.CC(C)Br | 418 ± 3 | 74 ± 3 |  |
| C#CC(C)(N)CC(C)(C)Br | 441 ± 3 | 21 ± 3 |  |

---

Start: CB1N/C(=C/O)C1N=O

| product | barrier (kJ/mol) | reaction energy (kJ/mol) | kind |
|---|---|---|---|
| CB1N/C(=C/O)C=[N+]1[O-] | 55 ± 3 | -192 ± 3 | [1,2] shift of a group |
| CB1N/C(=C/O)C=NO1 | 70 ± 3 | -270 ± 3 | [1,3] shift of a group |
| CB1N[C@]2(C=O)[C@H]1N2O | 83 ± 3 | 32 ± 3 |  |
| CB1N/C(=C/[O-])C1[NH+]=O | 134 ± 9 | 85 ± 9 | [1,5] hydrogen shift |
| CB=NC(/C=N\O)=C/O | 157 ± 3 | -49 ± 3 |  |
| CB(C#[N+][O-])N/C=C/O | 183 ± 3 | -112 ± 3 |  |

---

Start: C[C@H](P)[C@@]1(C)C(=O)NC1=C=S

| product | barrier (kJ/mol) | reaction energy (kJ/mol) | kind |
|---|---|---|---|
| C[C@@H]1P[C@]2(C=S)NC(=O)[C@]12C | 187 ± 9 | -62 ± 3 |  |
| CC(=C=C=S)C(C)P.N=C=O | 246 ± 9 | 39 ± 3 | retro-[2+2] cycloaddition |
| C[C@H](P)[C@]1(C)C(=C=S)N=C1O | 274 ± 3 | 63 ± 3 | [1,3] hydrogen shift |
| CC1=C(NC=O)C(=S)PC1C | 279 ± 9 | -176 ± 3 |  |

---

Start: C=C1SCCS1.CCCNPS

| product | barrier (kJ/mol) | reaction energy (kJ/mol) | kind |
|---|---|---|---|
| CCCN(CC1SCCS1)PS | 324 ± 4 | -63 ± 4 | addition |
| CC(CNPS)CC1SCCS1 | 388 ± 4 | -91 ± 4 | addition |
| SPNCCCCC1SCCS1 | 396 ± 4 | -86 ± 4 | addition |

---

Start: CCC1=C(C)COC1(C)C

| product | barrier (kJ/mol) | reaction energy (kJ/mol) | kind |
|---|---|---|---|
| C=C(C)/C(CC)=C(/C)CO | 276 ± 2 | 72 ± 2 |  |
| CCC(=C(C)C)C(C)C=O | 301 ± 2 | 34 ± 2 |  |
| C.CCc1c(C)coc1C | 302 ± 2 | 9 ± 2 | loss of methane |
| C.C=C1COC(C)(C)C1=C | 337 ± 9 | 97 ± 2 | loss of methane |
| C.CCC1=C=COC1(C)C | 505 ± 9 | 283 ± 2 | loss of methane |

---

Start: CN1[C@H](CO)CO[C@@]1(C)N

| product | barrier (kJ/mol) | reaction energy (kJ/mol) | kind |
|---|---|---|---|
| CNC(CO)COC(C)=N | 224 ± 3 | 18 ± 3 |  |
| CC(=N)N(C)C(CO)CO | 236 ± 3 | 10 ± 3 |  |
| C=C1OCC(CO)N1C.N | 277 ± 3 | 80 ± 3 | loss of ammonia |
| C=C(CO)N(C)C(C)(N)O | 387 ± 3 | 35 ± 3 |  |
| C=O.CN1CCOC1(C)N | 411 ± 3 | 97 ± 3 | loss of formaldehyde |